Addition, calculated (gas phase, no zero-point energy; relative to separate molecules; closed-shell steps only; machine-learned potential, ±0.8 kcal/mol)

(reaction energy, barrier; kcal/mol)
O/C=C(/O)S.O=NC(=O)OO → O=N[C@](O)(OO)[C@@H](O)C(=O)S: -29, 9
CC(C#N)CO.O=C1BCCP1 → CC(CO)C(=N)P1CCBC1=O: -10, 51
O=CC(=O)C=O.OC#CPO → O=CC(=O)C(O)C(O)=C=PO: -39, 10
C=CC(F)P.CC1=CC=NC1 → CC1=CN=C[C@H]1[C@H](C)[C@@H](F)P: -23, 32
C=NC(=O)NBr.CN1CC(S)C1 → C/N=C(/NBr)OCN1CC(S)C1: -6, 41
N=COC=C=O.O=CCC(=O)F → O=C=CO/C=N\C(O)CC(=O)F: -13, 37
C/C=C(/C)O.C[SiH2]C(N)=O → C[SiH2]C(=N)O[C@H](C)[C@H](C)O: -4, 49
C=C1C=CN=N1.OC(Cl)=C=S → O=C(Cl)C(=S)Cc1ccn[nH]1: -77, 0
CC1=CSC1O.COC(O)SF → CO[C@H](O[C@]1(C)CS[C@H]1O)SF: -17, 55
C=C=C/C=C\O.CCN1CN1 → C=C/C=C\[C@H](O)[C@@H]1NN1CC: -34, 50
C=C(C#N)CS.NC1(F)CSS1 → C=C(CS)C(=N)NC1(F)CSS1: -10, 59
C#C[C@H]1C[C@H]1N.OB1CC=CO1 → N[C@@H]1CC1=C=C[C@H]1CCB(O)O1: -15, 39
C=C(N)PC=O.SC1=CCNC1 → C=C(N)P[C@H](O)[C@H]1CNC=C1S: -23, 30
C=C(N)PC=O.SC1=CCNC1 → C=C(N)P[C@H](O)[C@@]1(S)C=CNC1: -19, 39
CCC(O)NP.N/N=C1C=C\1Br → CC[C@H](NP)O[C@]1(NN)C=C1Br: -16, 32